Easiest reactions found, calculated (gas phase, electronic energies; reactants and products apart; closed-shell steps only)

C=CC(C)(F)N(O)CC

| product | reaction energy (kcal/mol) | barrier (kcal/mol) | kind |
|---|---|---|---|
| C=CC(C)(F)/N=C/C.O | -26.1 ± 0.6 | 61.0 ± 0.6 | loss of water |

* * *

C=CC(Cl)SCC

| product | reaction energy (kcal/mol) | barrier (kcal/mol) | kind |
|---|---|---|---|
| C/C=C/Cl.CC=S | 18.8 ± 0.5 | 42.0 ± 0.5 |  |
| C/C=C\Cl.CC=S | 18.2 ± 0.5 | 43.8 ± 0.5 |  |
| C=C=CSCC.Cl | 26.6 ± 0.5 | 50.4 ± 0.5 | loss of hydrogen chloride |
| C=S.CC/C=C\Cl | 24.5 ± 0.5 | 88.7 ± 0.5 |  |
| ClC1CCCCS1 | -23.3 ± 0.5 | 100.3 ± 0.6 |  |

* * *

COC(C=N)N(C)O

| product | reaction energy (kcal/mol) | barrier (kcal/mol) | kind |
|---|---|---|---|
| C=NO.CO/C=C\N | 11.9 ± 0.6 | 50.8 ± 0.6 |  |
| C/N=C(/C=N)OC.O | -30.4 ± 0.6 | 60.2 ± 0.6 | loss of water |
| C=NC(C=N)OC.O | -21.2 ± 0.6 | 62.7 ± 0.6 | loss of water |
| C/N=C(\C=N)OC.O | -33.6 ± 0.6 | 63.1 ± 0.6 | loss of water |
| CN(C)O.N=CC=O | 7.0 ± 0.6 | 71.1 ± 0.6 |  |

* * *

C=CC(S)CO.C=CNP1=CN=NC=1

| product | reaction energy (kcal/mol) | barrier (kcal/mol) | kind |
|---|---|---|---|
| C[C@@H](C/C=N/p1cnnc1)[C@H](S)CO | -21.8 ± 1.0 | 34.3 ± 1.0 | addition |
| CC(C/C=C(\S)CO)NP1=CN=NC=1 | -24.0 ± 1.0 | 36.9 ± 1.0 | addition |
| CC(C/C=C(/S)CO)NP1=CN=NC=1 | -22.1 ± 1.0 | 39.4 ± 1.0 | addition |

* * *

C=C1CCC1(C)C(C)=O

| product | reaction energy (kcal/mol) | barrier (kcal/mol) | kind |
|---|---|---|---|
| C=C=O.CC1=C(C)CC1 | 27.6 ± 0.4 | 67.8 ± 0.4 | loss of ketene |
| C[C@]1(O)CC2=CC[C@]21C | 43.0 ± 0.4 | 69.0 ± 0.4 |  |
| C#CC(C)(CC)C(C)=O | 9.4 ± 0.4 | 104.7 ± 0.4 |  |

* * *

C=C(N)C1(ON)CC=C(C)S1

| product | reaction energy (kcal/mol) | barrier (kcal/mol) | kind |
|---|---|---|---|
| CC(=S)C1CC(N)=C(ON)C1 | 2.1 ± 0.8 | 45.3 ± 0.8 | [3,3] sigmatropic shift |
| C=C(N)c1ccc(C)s1.NO | -2.9 ± 0.8 | 48.3 ± 0.8 |  |
| C=C(N)[C@@]12CC[C@@](C)(NO1)S2 | -9.3 ± 0.8 | 56.9 ± 2.2 |  |
| C=C(N)C(/C=C\C(C)=S)ON | 19.5 ± 0.8 | 74.4 ± 0.8 |  |
| C=C(N)/C(=C\CC(C)=S)ON | 17.8 ± 0.8 | 80.2 ± 0.8 |  |

* * *

C=C1OC=NN1C

| product | reaction energy (kcal/mol) | barrier (kcal/mol) | kind |
|---|---|---|---|
| C#N.CN1CC1=O | 20.4 ± 0.5 | 67.8 ± 0.5 | loss of hydrogen cyanide |
| C=C1O[C]NN1C | 34.3 ± 0.5 | 68.7 ± 0.5 | [1,2] hydrogen shift |
| C=NC(=C)OC=N | 1.3 ± 0.5 | 84.9 ± 0.5 |  |
| CN1N=CCC1=O | -24.9 ± 0.5 | 99.6 ± 0.5 | [1,3] shift of a group |

* * *

C=C=C(C)Cl

| product | reaction energy (kcal/mol) | barrier (kcal/mol) | kind |
|---|---|---|---|
| CC#CCCl | -0.3 ± 0.3 | 57.4 ± 0.4 | [1,3] shift of a group |
| C=C=C=C.Cl | 26.4 ± 0.4 | 64.2 ± 0.3 | loss of hydrogen chloride |
| CC1=C(Cl)C1 | 18.7 ± 0.3 | 64.9 ± 2.0 |  |
| C=CC(=C)Cl | -14.2 ± 0.3 | 68.9 ± 0.3 | [1,3] hydrogen shift |
| C#CC(=C)Cl.[H][H] | 38.3 ± 0.3 | 79.5 ± 0.4 | loss of hydrogen |